Calculated relative energies of isomers, kJ/mol (gas phase, electronic energies; best shapes found; machine-learned potential, ±1.5 kJ/mol)

isomer,energy
CC1=C[C@@H](O)[C@@H](O)C1=O,0
CC(/C=C/O)C(=O)C=O,77
C[C@H]1C(=O)[C@@H]2O[C@H]1[C@H]2O,123
C[C@H]1C([O-])=C[OH+][C@H]1C=O,290
C[C@H]1C(O)=C2O[C@H]1[C@H]2O,403